Isomers by computed energy, kJ/mol (gas phase, no zero-point energy; best shapes found; from a machine-learned potential)

CCC1C([SiH2]C)=C([SiH3])CN1C  0
C=C1[C@H](C)[C@@H](NC)[C@]1([SiH3])[SiH2]C  52 ± 3
C#C[C@H](C)[C@@H](NC)[C@H]([SiH3])[SiH2]C  117 ± 3

C=CC1(N)CNN(CS)C1  0
C=C=C(N)CN(CS)NC  124 ± 3
C=C=C(N)C[NH+](C[S-])NC  199 ± 3

CC1=CC(=O)[N+]([O-])=C1Cl  0
CC1(C=C=O)ON=C1Cl  85 ± 3
C=C=CC(=O)/C(Cl)=N/O  91 ± 3
CC1=CC(=O)C1(Cl)N=O  103 ± 3
C=C1C=C([O-])C1(Cl)[NH+]=O  227 ± 9

C1=COCN1  0
C=[NH+]/C=C\[O-]  37 ± 2
N=CC1CO1  51 ± 2
C1=[NH+][CH-]OC1  146 ± 1